Computed barriers for different R in [R]C(=C)CC[O-] ([1,2] hydrogen shift) (electronic energies, gas phase; closed-shell steps only; lowest routes found; machine-learned potential)

R = methoxymethyl: C=C(CC[O-])COC → C=C(C[CH-]O)COC

barrier, reaction energy (kcal/mol)
phenyl: 57.7 ± 0.5, 33.2 ± 0.5
carboxymethyl: 64.6 ± 0.4, 38.9 ± 0.4
trifluoromethyl: 58.5 ± 0.6, 34.3 ± 0.6
4-methoxyphenyl: 64.5 ± 0.5, 38.8 ± 0.5
isopropyl: 62.1 ± 0.3, 35.7 ± 0.3
methyl: 58.7 ± 0.2, 34.4 ± 0.2
chloro: 62.1 ± 0.4, 33.1 ± 0.4
4-cyanophenyl: 57.3 ± 0.9, 29.2 ± 2.2
4-(trifluoromethyl)phenyl: 57.7 ± 1.1, 33.8 ± 1.1
fluoro: 59.6 ± 0.4, 33.3 ± 0.4
dimethylamino: 57.8 ± 0.6, 34.7 ± 0.6
H: 58.7 ± 0.2, 33.5 ± 0.2
difluoromethyl: 60.8 ± 0.6, 35.5 ± 0.6
methoxycarbonyl: 59.3 ± 0.4, 32.0 ± 0.4
cyano: 58.0 ± 0.5, 33.5 ± 0.5
4-aminophenyl: 61.1 ± 0.8, 34.0 ± 0.8
aminomethyl: 68.1 ± 0.5, 43.1 ± 0.5
fluoromethyl: 60.9 ± 0.5, 35.6 ± 0.5
isopropenyl: 59.4 ± 0.3, 34.9 ± 0.3
carboxy: 58.0 ± 0.3, 31.6 ± 0.3
4-fluorophenyl: 57.8 ± 0.8, 34.2 ± 0.8
acetamido: 66.4 ± 0.7, 36.9 ± 0.6
ethyl: 62.7 ± 0.3, 35.3 ± 0.3
amino: 61.0 ± 0.4, 39.3 ± 0.4
4-methylphenyl: 59.6 ± 0.5, 36.4 ± 0.5
methoxymethyl: 61.0 ± 0.3, 36.2 ± 0.3
2-furyl: 61.2 ± 0.4, 37.2 ± 0.4